Isomers, calculated energies in eV (electronic energies, gas phase; best shapes found; from a machine-learned potential, ±0.03 eV)

CC(=O)N(S)CC(C)O  0.00
CC(=O)OC(C)CNS  0.08
C[C@@H]1CN(S)[C@@](C)(O)O1  0.29
C/C=C/N(S)C(C)(O)O  0.75
C=CCN(S)C(C)(O)O  1.01
C=C(O)N(S)CC(C)O  1.22

NC1(N)CO[SiH2]C1  0.00
N=C(N)C(O)C[SiH3]  1.25
NC(N)(C=O)C[SiH3]  1.51
N[C@@]1(C[SiH3])N[C@H]1O  2.28
NC([NH3+])([C-]=O)C[SiH3]  3.97